Calculated reactions, lowest barriers found (gas phase, electronic energies; from a machine-learned potential, ±0.5 kcal/mol)

From CC1=CC(=C=O)N1

| product | barrier (kcal/mol) | reaction energy (kcal/mol) |
|---|---|---|
| CC(=N)C=C=C=O | 32 | -13 |
| CC12C=C([O-])C1=[NH+]2 | 45 | 40 |
| CC1=CC2C(=O)N12 | 55 | 9 |
| CC1=CC(C=O)=N1 | 59 | 14 |
| C=C1C=C(C=O)N1 | 68 | -6 |